Calculated reaction energies (gas phase, no zero-point energy; relative to separate molecules; ±0.5 kcal/mol)

reactant: CC(C#[CH:2])=[C:1]=O.[ClH:3]
product: CC(=C=[CH2:2])[C:1](=O)[Cl:3]
bonds: broken Cl3–H4; formed C1–Cl3, C2–H4
reaction energy: -31.4 kcal/mol

reactant: C#C[C:1](C)=[C:2]=O.[ClH:3]
product: C#C[CH:1](C)[C:2](=O)[Cl:3]
bonds: broken Cl3–H4; formed C1–H4, C2–Cl3
reaction energy: -25.1 kcal/mol

reactant: C#CC(C)=[C:1]=[O:2].[ClH:3]
product: C#C/C(C)=[C:1](/[OH:2])[Cl:3]
bonds: broken Cl3–H4; formed C1–Cl3, O2–H4
reaction energy: -12.5 kcal/mol

reactant: CC(=C=O)[C:1]#[CH:2].[ClH:3]
product: CC(=C=O)/[CH:1]=[CH:2]/[Cl:3]
bonds: broken Cl3–H4; formed C1–H4, C2–Cl3
reaction energy: -31.5 kcal/mol

reactant: CC(C#[CH:2])=[C:1]=O.[ClH:3]
product: CC(=C=[CH:2][Cl:3])[CH:1]=O
bonds: broken Cl3–H4; formed C1–H4, C2–Cl3
reaction energy: -19.4 kcal/mol